Computed reactions, easiest found (gas phase, no zero-point energy; products apart; from a machine-learned potential, ±2 kJ/mol)

Start: N#CC1(O)CC[SiH2]C1

| product | barrier (kJ/mol) | reaction energy (kJ/mol) | kind |
|---|---|---|---|
| C=C(C#N)CC[SiH2]O | 186 | -75 |  |
| N#CC1=C[SiH2]CC1.O | 275 | +40 | loss of water |
| N#CC1=CC[SiH2]C1.O | 299 | +34 | loss of water |
| O=C1CC[SiH2]C1.[C-]#[NH+] | 347 | +125 |  |
| C[SiH2]CCC(=O)C#N | 368 | +27 |  |
| CC[SiH2]CC(=O)C#N | 383 | +27 |  |